Isomers by computed energy, kcal/mol (electronic energies, gas phase; best shapes found; from a machine-learned potential, ±0.5 kcal/mol)

isomer,energy
C=PCC(N)=O,0
N=C1CPCO1,6
NC12CP1CO2,32

isomer,energy
C[C@@H]1C=N[C@H](Cc2ccccc2)O1,0
CC(=O)C/N=C/Cc1ccccc1,3
C/C(O)=C\N=C\Cc1ccccc1,8

isomer,energy
C[C@]1(O)C[C@@H](F)C1,0
C/C(=C/CF)CO,4
CC(/C=C/F)CO,5
C[C@@]1(CO)C[C@@H]1F,10

isomer,energy
C/N=C\C(N)=O,0
C=N/C=C(/N)O,10
C/N=C\C(=N)O,11
C=N[C@@H]1O[C@H]1N,32
CN=C=C(N)O,38

isomer,energy
PNC1=C(S)NSCC1,0
N=C(S)C(CC=S)NP,3
PNC1=C([S-])[NH2+]SCC1,17

isomer,energy
SC1=C[C@@H](Br)C[C@@H]1Br,0
S=C1CC[C@@H](Br)[C@@H]1Br,0
S=C1C[C@@H](Br)C[C@@H]1Br,1
SC1=C(Br)CC(Br)C1,1
S=C1[C@@H](Br)CC[C@@H]1Br,2
BrSC1=CCC(Br)C1,3